Lowest calculated barriers found (electronic energies, gas phase; products apart; closed-shell steps only; machine-learned potential)

Reactions of C=CC(CC)CS
→ C/C=C\CC.C=S: barrier 172 ± 2 kJ/mol; ΔE 114 ± 2 kJ/mol
→ C/C=C/CC.C=S: barrier 174 ± 2 kJ/mol; ΔE 109 ± 2 kJ/mol
→ CC[C@@H]1CS[C@H]1C: barrier 222 ± 9 kJ/mol; ΔE -22 ± 2 kJ/mol
→ CCC1CCSC1: barrier 245 ± 9 kJ/mol; ΔE -78 ± 2 kJ/mol
→ C/C=C\CS.C=C: barrier 260 ± 2 kJ/mol; ΔE 109 ± 2 kJ/mol
→ C=CC(=C)CC.S: barrier 315 ± 2 kJ/mol; ΔE 69 ± 2 kJ/mol
→ C=CC(S)CCC: barrier 392 ± 2 kJ/mol; ΔE 3 ± 2 kJ/mol

Reactions of NNC1=NC1
→ N#CCNN: barrier 222 ± 8 kJ/mol; ΔE -128 ± 2 kJ/mol
→ CN=C=NN: barrier 308 ± 2 kJ/mol; ΔE -61 ± 1 kJ/mol
→ N/N=C1\CN1: barrier 336 ± 2 kJ/mol; ΔE 14 ± 1 kJ/mol
→ N/N=C1C=N/1.[H][H]: barrier 386 ± 1 kJ/mol; ΔE 187 ± 1 kJ/mol

Reactions of C=CO/C(CO)=N/C=N/O
→ C=COC1=NC(NO)OC1: barrier 187 ± 3 kJ/mol; ΔE -11 ± 3 kJ/mol
→ C=COC(C=O)/N=C\NO: barrier 214 ± 3 kJ/mol; ΔE 51 ± 3 kJ/mol
→ C#C.O=C(CO)N/C=N/O: barrier 247 ± 3 kJ/mol; ΔE 91 ± 3 kJ/mol
→ C=CO/C(CO)=N/C#N.O: barrier 270 ± 3 kJ/mol; ΔE -112 ± 3 kJ/mol

Reactions of CC1(NN)CONB1S
→ C=C1CONB1S.NN: barrier 308 ± 3 kJ/mol; ΔE 85 ± 3 kJ/mol